Lowest calculated barriers found (electronic energies, gas phase; reactants and products apart; closed-shell steps only; from a machine-learned potential)

product, barrier, reaction energy (eV)

**PON1CCCC1**
O=[PH2]N1CCCC1	1.28 ± 0.09	-2.54 ± 0.02  ([1,2] shift of a group)
[PH-]O[NH+]1CCCC1	1.77 ± 0.02	1.59 ± 0.02  ([1,3] hydrogen shift)
C1=NCCC1.OP	2.69 ± 0.02	-0.99 ± 0.02
C1CN2CC1PO2.[H][H]	4.01 ± 0.02	0.79 ± 0.02  (loss of hydrogen)


**C1CC2(CC2)S1**
SCCC1=CC1	2.75 ± 0.09	1.03 ± 0.02
CC1SC12CC2	3.24 ± 0.09	0.06 ± 0.02


**CC1(NO)CN1.CN1N2CN12**
CN1N2CNCC(C)(NO)N12	3.17 ± 0.04	-2.21 ± 0.03


**CC1=C2CCC[C@@H]1[C@@H](O)[C@@H]2C**
C=C.C=C1C(C)=C[C@@H](O)[C@@H]1C	1.25 ± 0.02	-0.47 ± 0.02  (retro-[4+2] cycloaddition)
C/C=C1\CCC[C@H](C=O)[C@H]1C	2.02 ± 0.03	-1.89 ± 0.02
C[C@H]1[C@@H]2O[C@@]3(C)[C@@H]2CCC[C@@H]13	2.74 ± 0.03	-1.30 ± 0.02
CC1=CC2CCCC1=C2C.O	2.85 ± 0.02	0.33 ± 0.02  (loss of water)


**C1O[Si]12CS2.COC(C)SCl**
CS[Si@@]1(CO[C@H](C)SCl)CO1	3.69 ± 0.03	-1.24 ± 0.03


**C/C=C1\CCCC\C1=N\C**
C=N[C@@]12CCCC[C@@H]1[C@@H]2C	2.86 ± 0.03	0.66 ± 0.03
C=[NH+][C-]1CCCC/C1=C\C	3.15 ± 0.03	1.14 ± 0.03  ([1,2] hydrogen shift)
C/N=C1/C[C@@H]2CC[C@H]1[C@H]2C	6.03 ± 0.03	-0.34 ± 0.03